Computed reactions, easiest found (electronic energies, gas phase; products apart; closed-shell steps only; machine-learned potential)

**O=C(Cl)ON1CNOC1F**

| product | reaction energy (kcal/mol) | barrier (kcal/mol) | kind |
|---|---|---|---|
| FC1N=CNO1.O=C(O)Cl | -34 ± 1 | 35 ± 1 |  |
| FC1=NCNO1.O=C(O)Cl | -29 ± 1 | 47 ± 1 |  |


**CO[C@H]1[C@H](C)N1C(C)(C)S**

| product | reaction energy (kcal/mol) | barrier (kcal/mol) | kind |
|---|---|---|---|
| COC1C(C)[NH+]1C(C)(C)[S-] | +16 ± 1 | 28 ± 1 | [1,3] hydrogen shift |


**CP[C@H]1CC[C@H](F)N1N**

| product | reaction energy (kcal/mol) | barrier (kcal/mol) | kind |
|---|---|---|---|
| CPC1=NC(F)CC1.N | -13 ± 1 | 69 ± 1 | loss of ammonia |


**C/C(N)=N/OC(O)N=O**

| product | reaction energy (kcal/mol) | barrier (kcal/mol) | kind |
|---|---|---|---|
| C/C(N)=[NH+]/[O-].O=CN=O | +31 ± 1 | 20 ± 1 |  |
| CC1(N)NOC(O)=NO1 | -12 ± 1 | 51 ± 1 |  |
| CC(N)N=O.O=CN=O | +44 ± 2 | 62 ± 1 |  |
| C=C(N)NOC(O)N=O | +22 ± 1 | 67 ± 1 | [1,3] hydrogen shift |


**C=C(N)C(C)CS**

| product | reaction energy (kcal/mol) | barrier (kcal/mol) | kind |
|---|---|---|---|
| CC(=N)C(C)CS | -4 ± 1 | 30 ± 1 |  |
| C[C@H]1CS[C@]1(C)N | -5 ± 1 | 30 ± 1 |  |
| C=C(C)C(=C)N.S | +17 ± 1 | 72 ± 1 | loss of hydrogen sulfide |
| C=C([NH3+])[C-](C)CS | +57 ± 1 | 77 ± 1 | [1,3] hydrogen shift |
| C=C(N)CC.C=S | +27 ± 1 | 78 ± 1 |  |


**CC[C@H]1N[C@@H]1S**

| product | reaction energy (kcal/mol) | barrier (kcal/mol) | kind |
|---|---|---|---|
| CCC(N)C=S | -11 ± 1 | 33 ± 1 |  |
| CCCNC=S | -23 ± 1 | 58 ± 1 |  |
| CCC(=N)CS | -18 ± 1 | 60 ± 2 |  |